Calculated reactions (gas phase, electronic energies; relative to separate molecules; ±0.5 kcal/mol)

Br.CC#C/C=C\O
  Br.CC=C=CC=O   activation energy 11.9 kcal/mol
  CC=C=CC(O)Br   activation energy 24.8 kcal/mol
  CC(Br)=C=CCO   activation energy 36.3 kcal/mol